Computed reactions, easiest found (electronic energies, gas phase; reactants and products apart; closed-shell steps only; from a machine-learned potential, ±0.6 kcal/mol)

**N=CCC(F)(F)F.NO**
1. NC(CC(F)(F)F)NO; barrier 40 kcal/mol, energy change -20 kcal/mol
2. F.N=CCC(F)(F)ON; barrier 75 kcal/mol, energy change -3 kcal/mol
**C=CCC=N.NO**
1. CC(CC=N)ON; barrier 47 kcal/mol, energy change -20 kcal/mol
2. CC(CC=N)NO; barrier 49 kcal/mol, energy change -24 kcal/mol
**N=CCCCO.NO**
1. NOC(N)CCCO; barrier 39 kcal/mol, energy change -15 kcal/mol
2. NC(CCCO)NO; barrier 48 kcal/mol, energy change -18 kcal/mol
3. CCCO.N=CNO; barrier 91 kcal/mol, energy change -4 kcal/mol
**N=CC[SiH3].NO**
1. N=CC[SiH2]NO.[H][H]; barrier 35 kcal/mol, energy change -4 kcal/mol
2. CC=N.NO[SiH3]; barrier 39 kcal/mol, energy change -21 kcal/mol